Partners for O=CC1CCC1: lowest calculated barriers found (gas phase, electronic energies; relative to separate molecules)

dimethylborane: CB(C)OCC1CCC1, barrier 3.0 ± 0.6 kcal/mol, ΔE -54.8 ± 0.6 kcal/mol
nitrone: CN1COC(C2CCC2)O1, barrier 9.4 ± 0.7 kcal/mol, ΔE -18.9 ± 0.8 kcal/mol
hydroxyborane: OBOCC1CCC1, barrier 10.6 ± 0.6 kcal/mol, ΔE -54.1 ± 0.6 kcal/mol
hydrogen bromide: OC(Br)C1CCC1, barrier 14.4 ± 0.5 kcal/mol, ΔE -14.0 ± 0.5 kcal/mol
hydrogen fluoride: OC(F)C1CCC1, barrier 32.4 ± 0.5 kcal/mol, ΔE -11.5 ± 0.5 kcal/mol
methanethiol: CSC(O)C1CCC1, barrier 34.0 ± 0.6 kcal/mol, ΔE -15.5 ± 0.6 kcal/mol
imidazole: C1=CNC(OC=C2CCC2)N1, barrier 34.3 ± 0.8 kcal/mol, ΔE 21.4 ± 0.8 kcal/mol
water: OC(O)C1CCC1, barrier 36.6 ± 0.3 kcal/mol, ΔE -10.7 ± 0.3 kcal/mol
1-methoxybutadiene: C=C=CC(OC)OCC1CCC1, barrier 52.0 ± 0.5 kcal/mol, ΔE 7.7 ± 0.5 kcal/mol